Computed reactions and their energies (electronic energies, gas phase; reactants and products apart; closed-shell steps only; machine-learned potential, ±2 kJ/mol)

From CSC(CBr)NN
1. CS.N/N=C\CBr; energy change +47 kJ/mol
2. Br.C=C(NN)SC; energy change +68 kJ/mol
3. CSC(=N)CBr.N; energy change -71 kJ/mol
4. C=S.NNCCBr; energy change +125 kJ/mol
From CC(NO)ON.N#C/C=N/CCl
1. CC(ON)[NH+]([O-])C(C#N)NCCl; energy change -2 kJ/mol